Loss of fluoromethane, calculated reaction energy and barrier (gas phase, no zero-point energy; products apart; closed-shell steps only; ±0.7 kcal/mol)

reaction energy, barrier in kcal/mol
CC[C@](O)(OC)[C@@](N)(F)OC>>CCC(O)(OC)C(N)=O.CF  -4  76
NC(CF)c1ccccc1>>CF.N=Cc1ccccc1  20  110
CC(S)=C=CCF>>C#CC(C)=S.CF  24  85
C=CCOC[O+](C)[B-](F)(F)F>>C=CCOCOB(F)F.CF  22  69